Computed reactions, easiest found (electronic energies, gas phase; relative to separate molecules; products apart, ions in contact; closed-shell steps only; machine-learned potential)

reactant: COC1(N=C=O)NNC1(O)O
product: COC1=[NH+]NC1(O)O.N#C[O-]
barrier: 1.14 ± 0.03 eV
reaction energy: +1.07 ± 0.03 eV

reactant: COC1(N=C=O)NNC1(O)O
product: COC(N=C=O)(NN)C(=O)O
barrier: 1.78 ± 0.03 eV
reaction energy: -0.76 ± 0.03 eV

reactant: COC1(N=C=O)NNC1(O)O
product: COC1(N=C=O)NN=C1O.O
barrier: 2.79 ± 0.03 eV
reaction energy: +0.85 ± 0.03 eV

reactant: COC1(N=C=O)NNC1(O)O
product: C=O.O=C/N=C1\NNC1(O)O
barrier: 2.85 ± 0.03 eV
reaction energy: +1.23 ± 0.03 eV

* * *

reactant: O=CC(=O)/C=C/C(O)c1ccco1
product: O=C/C=C/C(=O)C=O.c1ccoc1
barrier: 3.62 ± 0.02 eV
reaction energy: +0.74 ± 0.02 eV

* * *

reactant: CC[C@]12C[C@@H]1O[C@](Cl)(Br)S2
product: C=CC(=S)CC.O=C(Cl)Br
barrier: 0.30 ± 0.03 eV
reaction energy: -2.69 ± 0.03 eV

* * *

reactant: CP/C=C(\C)S.SC1COCN1
product: CPC[C@](C)(S)S[C@@H]1COCN1
barrier: 1.91 ± 0.04 eV
reaction energy: -0.79 ± 0.04 eV

reactant: CP/C=C(\C)S.SC1COCN1
product: CPC[C@](C)(S)S[C@H]1COCN1
barrier: 1.95 ± 0.09 eV
reaction energy: -0.82 ± 0.04 eV

reactant: CP/C=C(\C)S.SC1COCN1
product: CPC[C@](C)(S)N1COC[C@H]1S
barrier: 2.37 ± 0.04 eV
reaction energy: -0.66 ± 0.04 eV

* * *

reactant: CNB(O)CCO
product: C=C.CNB(O)O
barrier: 1.97 ± 0.02 eV
reaction energy: -0.38 ± 0.02 eV

reactant: CNB(O)CCO
product: C=CB(O)NC.O
barrier: 2.88 ± 0.02 eV
reaction energy: +0.61 ± 0.02 eV

reactant: CNB(O)CCO
product: C=O.CNB(C)O
barrier: 3.96 ± 0.02 eV
reaction energy: +0.87 ± 0.02 eV

* * *

reactant: Cc1ccc(C(=O)/C=C/CO)cc1
product: C=CC(=O)c1ccc(C)cc1.C=O
barrier: 4.09 ± 0.02 eV
reaction energy: +0.90 ± 0.02 eV

* * *

reactant: CPC(O)(C=O)C(C)C
product: C/P=C(\O)C(C)C.C=O
barrier: 2.25 ± 0.03 eV
reaction energy: +1.13 ± 0.03 eV

reactant: CPC(O)(C=O)C(C)C
product: CC(C)C(=O)C=O.CP
barrier: 2.29 ± 0.03 eV
reaction energy: +0.79 ± 0.03 eV

reactant: CPC(O)(C=O)C(C)C
product: C/P=C(\C=O)C(C)C.O
barrier: 2.32 ± 0.03 eV
reaction energy: +0.59 ± 0.03 eV

reactant: CPC(O)(C=O)C(C)C
product: C=O.CPC(O)=C(C)C
barrier: 3.01 ± 0.03 eV
reaction energy: +1.27 ± 0.03 eV

reactant: CPC(O)(C=O)C(C)C
product: CCC.CPC(=O)C=O
barrier: 4.17 ± 0.03 eV
reaction energy: +0.79 ± 0.03 eV

reactant: CPC(O)(C=O)C(C)C
product: C=O.CPC(=O)C(C)C
barrier: 4.54 ± 0.03 eV
reaction energy: +0.83 ± 0.03 eV

* * *

reactant: CC(=O)C(O)/C=C/C(=O)CC#N
product: CC(=O)C(O)/C=C/C(O)=C/C#N
barrier: 2.83 ± 0.04 eV
reaction energy: +0.02 ± 0.04 eV

reactant: CC(=O)C(O)/C=C/C(=O)CC#N
product: C=C=O.N#CCC(=O)C/C=C\O
barrier: 2.88 ± 0.04 eV
reaction energy: +1.15 ± 0.04 eV

reactant: CC(=O)C(O)/C=C/C(=O)CC#N
product: CC(=O)C([OH2+])/[C-]=C/C(=O)CC#N
barrier: 3.01 ± 0.04 eV
reaction energy: +3.00 ± 0.04 eV

reactant: CC(=O)C(O)/C=C/C(=O)CC#N
product: C=C=N.CC(=O)C(O)C=C=C=O
barrier: 3.68 ± 0.04 eV
reaction energy: +2.92 ± 0.04 eV

reactant: CC(=O)C(O)/C=C/C(=O)CC#N
product: C=CC(=O)CC#N.CC(=O)C=O
barrier: 4.33 ± 0.04 eV
reaction energy: +0.96 ± 0.04 eV

reactant: CC(=O)C(O)/C=C/C(=O)CC#N
product: CC=O.N#CCC(=O)/C=C/C=O
barrier: 4.49 ± 0.04 eV
reaction energy: +0.95 ± 0.04 eV

* * *

reactant: CSC(=O)/C=C/C(O)C#N
product: CS/C(O)=C/[C@H]1O[C@@H]1C#N
barrier: 2.38 ± 0.03 eV
reaction energy: +1.16 ± 0.03 eV

reactant: CSC(=O)/C=C/C(O)C#N
product: CSC(=O)/C=C/C=O.[C-]#[NH+]
barrier: 2.75 ± 0.03 eV
reaction energy: +1.26 ± 0.03 eV

* * *

reactant: C=CN(OC)OOF
product: CO/[N+](=C/CF)O[O-]
barrier: 1.24 ± 0.09 eV
reaction energy: -1.44 ± 0.02 eV

* * *

reactant: CN[C@@]1(O)[C@H]2CC[C@@H]1C2
product: CN.O=C1[C@H]2CC[C@@H]1C2
barrier: 1.70 ± 0.03 eV
reaction energy: +0.54 ± 0.03 eV

reactant: CN[C@@]1(O)[C@H]2CC[C@@H]1C2
product: CNC(=O)C1CCCC1
barrier: 2.12 ± 0.03 eV
reaction energy: -1.62 ± 0.03 eV

reactant: CN[C@@]1(O)[C@H]2CC[C@@H]1C2
product: C=CCC/C=C(/O)NC
barrier: 2.85 ± 0.09 eV
reaction energy: +0.20 ± 0.03 eV

reactant: CN[C@@]1(O)[C@H]2CC[C@@H]1C2
product: C[NH2+][C-](O)C1CC=CC1
barrier: 3.67 ± 0.03 eV
reaction energy: +2.09 ± 0.03 eV

* * *

reactant: CCC(C)(O)N(C)OCF
product: C=NC(C)(O)CC.OCF
barrier: 2.41 ± 0.03 eV
reaction energy: -0.65 ± 0.03 eV

reactant: CCC(C)(O)N(C)OCF
product: C/C=C(/C)N(C)OCF.O
barrier: 2.98 ± 0.03 eV
reaction energy: +0.74 ± 0.03 eV

reactant: CCC(C)(O)N(C)OCF
product: C=C(O)CC.CNOCF
barrier: 3.01 ± 0.03 eV
reaction energy: +0.97 ± 0.03 eV

reactant: CCC(C)(O)N(C)OCF
product: C=C(CC)N(C)OCF.O
barrier: 3.63 ± 0.03 eV
reaction energy: +0.74 ± 0.03 eV